Computed barriers and reaction energies (electronic energies, gas phase; relative to separate molecules; closed-shell steps only; ±0.8 kcal/mol)

C#C/[C:1](O)=N/[OH:2].Cl[C:4](C1NN1)=[O:3]>>C#C[C@@:1](O)(N=[O:2])[C@:4](Cl)(C1NN1)[OH:3]
broken O2–H5; formed C1–C4, H5–O3
energy change 13.6 kcal/mol, barrier 40.5 kcal/mol

C#C/C(=N/O)[OH:1].Cl[C:3](C1NN1)=[O:2]>>C#C/C(=N/O)[O:1][C:3](Cl)(C1NN1)[OH:2]
broken O1–H4; formed O1–C3, H4–O2
energy change 5.5 kcal/mol, barrier 46.5 kcal/mol

ClC(=[O:3])[CH:4]1NN1.O/N=C(\O)[C:2]#[CH:1]>>O/N=C(\O)[C:2](=[CH2:1])[O:3]C(Cl)=[C:4]1NN1
broken C4–H5; formed C1–H5, C2–O3
energy change -0.7 kcal/mol, barrier 56.0 kcal/mol